Calculated reactions, lowest barriers found (gas phase, no zero-point energy; products apart; machine-learned potential, ±0.6 kcal/mol)

{"reactant": "CCC(Cl)=C=C(C)CN", "reactions_kcal_mol": [{"product": "C=C(C#CCC)CN.Cl", "reaction_energy": 17, "barrier": 47, "type": "loss of hydrogen chloride"}, {"product": "C=N.CC#CC(Cl)CC", "reaction_energy": 23, "barrier": 50}, {"product": "CC=C=C=C(C)CN.Cl", "reaction_energy": 24, "barrier": 56, "type": "loss of hydrogen chloride"}, {"product": "C=C.CC(C#CCl)CN", "reaction_energy": 36, "barrier": 65, "type": "loss of ethylene"}, {"product": "CCC1(Cl)C=C(C)CN1", "reaction_energy": -32, "barrier": 75}, {"product": "CC(=C=CC(C)Cl)CN", "reaction_energy": -1, "barrier": 80}]}